Ring opening: 15 computed examples (electronic energies, gas phase)

(barrier, reaction energy; kcal/mol)
CP1#CC=CO1>>CP=C=CC=O  3.5 ± 0.4  -13.5 ± 0.4
S=NC1=C2C(=S)C12>>S=C=C1C=C1N=S  18.6 ± 2.1  -22.5 ± 2.1
NC1(S)NC=C1F>>N=C/C(F)=C(\N)S  23.3 ± 0.5  -27.2 ± 0.5
C1=CC=CCC=1>>C#C/C=C\C=C  25.5 ± 0.3  -13.0 ± 0.3
CC1(C)OC(O)=C(O)S1>>CC(C)=[S+]/C(O)=C(\[O-])O  27.7 ± 0.6  +10.8 ± 0.7
CCC1(C)OC(C)=C1N>>CC/C(C)=C(/N)C(C)=O  27.8 ± 0.7  -23.3 ± 0.7
CCC1(C)OC(C)=C1N>>CC/C(C)=C(\N)C(C)=O  27.9 ± 0.6  -23.1 ± 0.7
CC1=C=CCC=C1C>>C#C/C(C)=C(/C)C=C  28.2 ± 0.3  -9.7 ± 0.3
CCP(C1=CCO1)C(C)O>>C=CC(=O)P(CC)C(C)O  31.1 ± 0.7  -24.6 ± 0.7
CC1=CC=COC1(C)Cl>>C/C(Cl)=C(C)/C=C\C=O  34.7 ± 0.7  +13.4 ± 0.7
C=C1C(CC)=NC1(O)C#N>>C=C=C(CC)/N=C(/O)C#N  34.8 ± 0.7  +3.3 ± 0.7
C=NC1(C(C)=O)C(C)=CN1C>>C=N/C(C(C)=O)=C(C)\C=N/C  38.8 ± 2.1  -13.5 ± 0.8
C=CC1NC1(C)C>>C=C[CH-][NH+]=C(C)C  38.9 ± 0.5  +14.8 ± 0.5
CCC1CC(F)=C1CO>>C=C(F)/C(=C\CC)CO  39.4 ± 0.7  -5.9 ± 0.6
C=C1CC(CC)=N1>>C=C=NC(=C)CC  40.6 ± 0.5  +3.7 ± 0.5